Computed activation energies (gas phase, electronic energies; machine-learned potential)

C=CC[CH:2](C=[CH2:1])[S:3]C#[N:4] → C=CC/[CH:2]=C/[CH2:1][N:4]=C=[S:3] ([3,3] sigmatropic shift): broken C2-S3; formed C1-N4; activation energy 24 ± 1 kcal/mol

N#CS[CH:2](C=[CH2:1])[CH2:3]C=[CH2:4] → N#CS/[CH:2]=C/[CH2:1][CH2:4]C=[CH2:3] ([3,3] sigmatropic shift): broken C2-C3; formed C1-C4; activation energy 36 ± 1 kcal/mol

C=C[CH:1]([S:2]C#[N:3])[CH2:4]C=C → C(=[S:2])=[NH:3].C=C/[CH:1]=[CH:4]/C=C (fragmentation): broken C1-S2, C4-H5; formed N3-H5; activation energy 40 ± 1 kcal/mol

C=CC[CH:2]([CH:1]=C)[S:3]C#[N:4] → C(=[S:3])=[NH:4].C=CC[CH:2]=[C:1]=C (fragmentation): broken C1-H5, C2-S3; formed N4-H5; activation energy 56 ± 1 kcal/mol

C=[CH:4][CH2:3][CH:2](C=[CH2:1])SC#N → C=[C:4]=[CH2:3].N#CS/[CH:2]=C/[CH3:1] (fragmentation): broken C2-C3, C4-H5; formed C1-H5; activation energy 71 ± 1 kcal/mol

CC[CH:2](C=[CH2:1])[S:3]C#[N:4] → CC/[CH:2]=C\[CH2:1][N:4]=C=[S:3] ([3,3] sigmatropic shift): broken C2-S3; formed C1-N4; activation energy 26 ± 1 kcal/mol

C=C[CH:1]([S:2]C#[N:3])[CH2:4]C → C(=[S:2])=[NH:3].C=C/[CH:1]=[CH:4]/C (fragmentation): broken C1-S2, C4-H5; formed N3-H5; activation energy 41 ± 1 kcal/mol

C=C[CH:1]([S:2]C#[N:3])[CH2:4]C → C(=[S:2])=[NH:3].C=C/[CH:1]=[CH:4]\C (fragmentation): broken C1-S2, C4-H5; formed N3-H5; activation energy 44 ± 1 kcal/mol

C=[CH:1][CH:2](CC)[S:3]C#[N:4] → C(=[S:3])=[NH:4].C=[C:1]=[CH:2]CC (fragmentation): broken C1-H5, C2-S3; formed N4-H5; activation energy 56 ± 1 kcal/mol

C=C[CH:1]([S:2]C#N)[CH2:3]C → C=C/[CH:1]=[CH:3]\C.N#C[SH:2] (fragmentation): broken C1-S2, C3-H4; formed S2-H4; activation energy 56 ± 1 kcal/mol

FC(F)[CH:2](C=[CH2:1])[S:3]C#[N:4] → FC(F)/[CH:2]=C\[CH2:1][N:4]=C=[S:3] ([3,3] sigmatropic shift): broken C2-S3; formed C1-N4; activation energy 26 ± 1 kcal/mol

C=C[CH:1]([S:2]C#[N:3])[CH:4](F)F → C(=[S:2])=[NH:3].C=C[CH:1]=[C:4](F)F (fragmentation): broken C1-S2, C4-H5; formed N3-H5; activation energy 55 ± 1 kcal/mol

C=[CH:1][CH:2](C(F)F)[S:3]C#[N:4] → C(=[S:3])=[NH:4].C=[C:1]=[CH:2]C(F)F (fragmentation): broken C1-H5, C2-S3; formed N4-H5; activation energy 57 ± 1 kcal/mol

C=C[CH:1](SC#N)[CH:2](F)[F:3] → C=C/[C:1](SC#N)=[CH:2]/F.[FH:3] (loss of hydrogen fluoride): broken C1-H4, C2-F3; formed F3-H4; activation energy 71 ± 1 kcal/mol

F[CH:2](C=[CH2:1])[S:3]C#[N:4] → F/[CH:2]=C/[CH2:1][N:4]=C=[S:3] ([3,3] sigmatropic shift): broken C2-S3; formed C1-N4; activation energy 24 ± 1 kcal/mol

F[CH:2](C=[CH2:1])[S:3]C#[N:4] → F/[CH:2]=C\[CH2:1][N:4]=C=[S:3] ([3,3] sigmatropic shift): broken C2-S3; formed C1-N4; activation energy 25 ± 1 kcal/mol

C=C[CH:1](F)[S:2]C#[N:3] → C=C[CH:1](F)[N:3]=C=[S:2] ([1,3] shift of a group): broken C1-S2; formed C1-N3; activation energy 53 ± 2 kcal/mol

C=[CH:1][CH:2](F)[S:3]C#[N:4] → C(=[S:3])=[NH:4].C=[C:1]=[CH:2]F (fragmentation): broken C1-H5, C2-S3; formed N4-H5; activation energy 58 ± 1 kcal/mol

C=[CH:1][CH:2](SC#N)[F:3] → C=[C:1]=[CH:2]SC#N.[FH:3] (loss of hydrogen fluoride): broken C1-H4, C2-F3; formed F3-H4; activation energy 74 ± 1 kcal/mol

OB(O)[CH:2](C=[CH2:1])[S:3]C#[N:4] → OB(O)/[CH:2]=C/[CH2:1][N:4]=C=[S:3] ([3,3] sigmatropic shift): broken C2-S3; formed C1-N4; activation energy 26 ± 1 kcal/mol

OB(O)[CH:2](C=[CH2:1])[S:3]C#[N:4] → OB(O)/[CH:2]=C\[CH2:1][N:4]=C=[S:3] ([3,3] sigmatropic shift): broken C2-S3; formed C1-N4; activation energy 26 ± 1 kcal/mol

C=[CH:1][CH:2](B(O)O)[S:3]C#[N:4] → C(=[S:3])=[NH:4].C=[C:1]=[CH:2]B(O)O (fragmentation): broken C1-H5, C2-S3; formed N4-H5; activation energy 56 ± 1 kcal/mol

C=C[CH:1](B(O)O)[S:2]C#[N:3] → C=C[CH:1](B(O)O)[N:3]=C=[S:2] ([1,3] shift of a group): broken C1-S2; formed C1-N3; activation energy 56 ± 1 kcal/mol

OB(O)[CH:3]([CH:2]=[CH2:1])[S:4]C#[N:5] → OB(O)[C@@H:3]1[CH2:1][C@H:2]1[N:5]=C=[S:4] (rearrangement): broken C3-S4; formed C1-C3, C2-N5; activation energy 60 ± 1 kcal/mol

Br[CH:2](C=[CH2:1])[S:3]C#[N:4] → Br/[CH:2]=C/[CH2:1][N:4]=C=[S:3] ([3,3] sigmatropic shift): broken C2-S3; formed C1-N4; activation energy 26 ± 1 kcal/mol

N#CS[CH:2](C=[CH2:1])[Br:3] → N#CS/[CH:2]=C/[CH2:1][Br:3] ([1,3] shift of a group): broken C2-Br3; formed C1-Br3; activation energy 48 ± 2 kcal/mol

C(=[CH2:1])[CH:2]([S:3][C:4]#[N:5])[Br:6] → C(/[CH2:1][N+:5]#[C-:4])=[CH:2]/[S:3][Br:6] (rearrangement): broken C2-Br6, S3-C4; formed C1-N5, S3-Br6; activation energy 55 ± 1 kcal/mol

C=[CH:1][CH:2](Br)[S:3]C#[N:4] → C(=[S:3])=[NH:4].C=[C:1]=[CH:2]Br (fragmentation): broken C1-H5, C2-S3; formed N4-H5; activation energy 58 ± 1 kcal/mol

Br[CH:3]([CH:2]=[CH2:1])[S:4]C#[N:5] → Br[C@@H:3]1[CH2:1][C@H:2]1[N:5]=C=[S:4] (rearrangement): broken C3-S4; formed C1-C3, C2-N5; activation energy 61 ± 1 kcal/mol